Lowest calculated barriers found (gas phase, no zero-point energy; reactants and products apart; closed-shell steps only; machine-learned potential)

From C=C(CC)C(O)CC
  CC[C@H]1O[C@@]1(C)CC   Ea = 66 ± 1 kcal/mol, reaction energy +6 ± 1 kcal/mol
  C=C(/C=C/C)CC.O   Ea = 69 ± 1 kcal/mol, reaction energy +9 ± 1 kcal/mol
  CC/C=C(\CC)CO   Ea = 69 ± 1 kcal/mol, reaction energy +2 ± 1 kcal/mol
  C=CCC.CCC=O   Ea = 87 ± 1 kcal/mol, reaction energy +15 ± 1 kcal/mol
  C=C(C=O)CC.CC   Ea = 92 ± 1 kcal/mol, reaction energy +10 ± 1 kcal/mol

* * *

From CC1=NC=C=CC(C)(C)O1
  CC(C)=Cc1cnc(C)o1   Ea = 26 ± 1 kcal/mol, reaction energy -49 ± 1 kcal/mol
  CC(=O)N1C=C1C=C(C)C   Ea = 28 ± 1 kcal/mol, reaction energy +18 ± 1 kcal/mol
  C=C=NC=C=CC(C)(C)O   Ea = 57 ± 1 kcal/mol, reaction energy +13 ± 1 kcal/mol
  C=C1N=CC=CC(C)(C)O1   Ea = 59 ± 1 kcal/mol, reaction energy -22 ± 1 kcal/mol

* * *

From C=C1S[C@H]2ON1C[C@@H]2OC
  COC(C=O)C/N=C1/CS1   Ea = 36 ± 2 kcal/mol, reaction energy -16 ± 1 kcal/mol
  CO[C@H]1CN=C2CO[C@@H]1S2   Ea = 49 ± 2 kcal/mol, reaction energy -1 ± 1 kcal/mol
  C=C=[N+]([O-])CC(C=S)OC   Ea = 53 ± 1 kcal/mol, reaction energy +48 ± 1 kcal/mol
  C=C1SC2C=CN1O2.CO   Ea = 72 ± 1 kcal/mol, reaction energy +25 ± 1 kcal/mol
  COC1=CON(C(C)=S)C1   Ea = 73 ± 1 kcal/mol, reaction energy 0 ± 1 kcal/mol

* * *

From C/N=N\CNC.C=C(O)/N=C\Cl
  CNCN1CC(O)=NC(Cl)N1C   Ea = 18 ± 1 kcal/mol, reaction energy -44 ± 1 kcal/mol

* * *

From CC/N=C/CN.CPCCS
  C=CN(CC)SCCPC.N   Ea = 51 ± 1 kcal/mol, reaction energy +2 ± 1 kcal/mol
  CCN(CCN)P(C)CCS   Ea = 71 ± 1 kcal/mol, reaction energy -24 ± 1 kcal/mol

* * *

From C=C(N)C=C=N.CC1=C[SiH2]1
  C[C@]12CC(N)=CC(=N)[C@H]1[SiH2]2   Ea = 20 ± 1 kcal/mol, reaction energy -60 ± 1 kcal/mol
  CC1=C[SiH]1C/C(N)=C\C=N   Ea = 21 ± 1 kcal/mol, reaction energy -41 ± 1 kcal/mol
  C[C@]12[SiH2][C@H]1CC(N)=CC2=N   Ea = 26 ± 1 kcal/mol, reaction energy -60 ± 1 kcal/mol
  CC1(CC(=N)C=C=N)C[SiH2]1   Ea = 29 ± 1 kcal/mol, reaction energy -28 ± 1 kcal/mol
  C[C@H]1[SiH2][C@@H]1CC(=N)C=C=N   Ea = 31 ± 1 kcal/mol, reaction energy -28 ± 1 kcal/mol
  CC1=C[SiH]1C(=N)/C=C(\C)N   Ea = 31 ± 1 kcal/mol, reaction energy -38 ± 1 kcal/mol
  C=C1[SiH2][C@H]1[C@](C)(N)C=C=N   Ea = 40 ± 1 kcal/mol, reaction energy -12 ± 1 kcal/mol
  C/C(N)=C\C(=N)CC1=C[SiH2]1   Ea = 51 ± 1 kcal/mol, reaction energy -33 ± 1 kcal/mol

* * *

From COCCS[SiH](C)SC
  C=CS[SiH](C)SC.CO   Ea = 71 ± 1 kcal/mol, reaction energy +16 ± 1 kcal/mol
  C=COC.CS[SiH](C)S   Ea = 75 ± 1 kcal/mol, reaction energy +17 ± 1 kcal/mol
  CCS[Si](C)(OC)SC   Ea = 77 ± 1 kcal/mol, reaction energy -42 ± 1 kcal/mol
  COCC=S.C[SiH2]SC   Ea = 77 ± 1 kcal/mol, reaction energy +50 ± 1 kcal/mol
  CCOC.CS[Si](C)=S   Ea = 80 ± 1 kcal/mol, reaction energy +6 ± 1 kcal/mol
  C.CS[SiH](C)SCC=O   Ea = 90 ± 2 kcal/mol, reaction energy 0 ± 1 kcal/mol
  COCCS[Si](C)(C)S   Ea = 100 ± 2 kcal/mol, reaction energy -15 ± 1 kcal/mol

* * *

From C[C@H](Br)[C@H](F)CN
  Br.C=CC(F)CN   Ea = 57 ± 1 kcal/mol, reaction energy +24 ± 1 kcal/mol
  Br.C/C=C(\F)CN   Ea = 59 ± 1 kcal/mol, reaction energy +21 ± 1 kcal/mol
  CC(Br)/C=C\N.F   Ea = 60 ± 1 kcal/mol, reaction energy +8 ± 1 kcal/mol
  CC(Br)/C=C/N.F   Ea = 63 ± 1 kcal/mol, reaction energy +9 ± 1 kcal/mol
  C/C(Br)=C/CN.F   Ea = 65 ± 1 kcal/mol, reaction energy +15 ± 1 kcal/mol
  CC(Br)[C-](F)C[NH3+]   Ea = 69 ± 1 kcal/mol, reaction energy +68 ± 1 kcal/mol
  CCC(F)(Br)CN   Ea = 69 ± 1 kcal/mol, reaction energy -1 ± 1 kcal/mol

* * *

From COC1CO1.ClC1=CSC1
  COC(O)CS12=CC1(Cl)C=2   Ea = 49 ± 1 kcal/mol, reaction energy +8 ± 1 kcal/mol
  CO.[O-]/C=C/[S+]1C=C(Cl)C1   Ea = 79 ± 1 kcal/mol, reaction energy +10 ± 1 kcal/mol

* * *

From C/N=C1/CN2NN12.C[C@H](O)[C@@H]1CN1
  C/N=C(/O[C@@H](C)[C@@H]1CN1)N1NN1C   Ea = 80 ± 1 kcal/mol, reaction energy -22 ± 1 kcal/mol

* * *

From CC1(C)CC(Cl)OC(C)(C)N1
  CC1(C)NC(C)(C)C(CCl)O1   Ea = 65 ± 1 kcal/mol, reaction energy +2 ± 1 kcal/mol
  C.CC1=NC(C)(C)CC(Cl)O1   Ea = 90 ± 1 kcal/mol, reaction energy +5 ± 1 kcal/mol
  C.CC1=NC(C)(C)OC(Cl)C1   Ea = 99 ± 1 kcal/mol, reaction energy +8 ± 1 kcal/mol

* * *

From CC(C)ON(C#N)C(C)(C)O
  CC(C)(O)N=C=N.CC(C)=O   Ea = 33 ± 1 kcal/mol, reaction energy -29 ± 1 kcal/mol
  CC(C)=O.CC(C)ON=C=N   Ea = 36 ± 1 kcal/mol, reaction energy +21 ± 1 kcal/mol
  CC(C)[O+](N=C=[N-])C(C)(C)O   Ea = 63 ± 1 kcal/mol, reaction energy +36 ± 1 kcal/mol
  C=CC.CC(C)(O)N(O)C#N   Ea = 67 ± 1 kcal/mol, reaction energy +23 ± 1 kcal/mol
  C.CC(=O)N(C#N)OC(C)C   Ea = 86 ± 1 kcal/mol, reaction energy +5 ± 1 kcal/mol